Calculated reactions, lowest barriers found (electronic energies, gas phase; reactants and products apart; closed-shell steps only; machine-learned potential)

# CC1=CCNN1.NC(N)CCl
* C[C@]1(N[C@H](N)CCl)CCNN1, barrier 49.1 ± 0.8 kcal/mol, ΔE = -16.6 ± 0.8 kcal/mol  (addition)
* CC1=[NH+][N-]CC1.NC(N)CCl, barrier 53.1 ± 0.8 kcal/mol, ΔE = 13.2 ± 0.8 kcal/mol
* CC1(C(N)(N)CCl)CCNN1, barrier 83.9 ± 0.8 kcal/mol, ΔE = -25.9 ± 0.8 kcal/mol  (addition)


# C/N=C1\CP[C@H](C)[C@@H]1N
* CN[C]CPC(C)C=N, barrier 65.4 ± 0.6 kcal/mol, ΔE = 51.2 ± 0.6 kcal/mol
* C.C/N=C1\CP=CC1N, barrier 90.9 ± 2.1 kcal/mol, ΔE = 18.5 ± 0.6 kcal/mol  (loss of methane)


# C=C[C@]1(N)CC[C@@H](C)O1
* C/C=C(/N)CCC(C)=O, barrier 46.6 ± 0.6 kcal/mol, ΔE = -5.1 ± 0.6 kcal/mol
* C=C=C(N)CCC(C)O, barrier 62.7 ± 0.6 kcal/mol, ΔE = 26.1 ± 0.6 kcal/mol
* C=C/C(N)=C\CC(C)O, barrier 67.3 ± 0.7 kcal/mol, ΔE = 9.8 ± 0.6 kcal/mol
* C=CC1=CCC(C)O1.N, barrier 74.5 ± 0.6 kcal/mol, ΔE = 13.8 ± 0.6 kcal/mol  (loss of ammonia)
* C[C@@H]1CC[C@]2(N[C@H]2C)O1, barrier 80.3 ± 0.6 kcal/mol, ΔE = 11.8 ± 0.6 kcal/mol
* C=CC(N)(O)C/C=C/C, barrier 87.8 ± 0.6 kcal/mol, ΔE = 11.7 ± 0.6 kcal/mol


# C[SiH2]C#CO.OC(Cl)(Cl)Br
* Br.C[SiH2]C#CO.O=C(Cl)Cl, barrier 24.2 ± 0.7 kcal/mol, ΔE = -5.6 ± 0.8 kcal/mol  (loss of hydrogen bromide)
* C.OC#C[SiH2]OC(Cl)(Cl)Br, barrier 41.1 ± 0.7 kcal/mol, ΔE = -24.0 ± 0.7 kcal/mol


# CC=C=CC(CO)C(C)C
* C/C=C/C=C/C(C)C.C=O, barrier 42.7 ± 0.4 kcal/mol, ΔE = 3.5 ± 0.4 kcal/mol  (loss of formaldehyde)
* C#CCC.CC(C)/C=C/O, barrier 58.0 ± 0.4 kcal/mol, ΔE = 22.4 ± 0.4 kcal/mol
* C/C=C1\CC(C(C)C)CO1, barrier 62.8 ± 0.5 kcal/mol, ΔE = -26.3 ± 0.4 kcal/mol


# C/C=C/[C@]1(OC)[C@@H](CO)[C@H]1F
* COC1=C[C@H](C)[C@@H](CO)[C@H]1F, barrier 47.9 ± 2.1 kcal/mol, ΔE = -33.1 ± 0.8 kcal/mol  ([1,3] shift of a group)
* C=O.CC/C=C1/[C@H](F)[C@@H]1CO, barrier 60.9 ± 0.8 kcal/mol, ΔE = 20.6 ± 0.8 kcal/mol  (loss of formaldehyde)
* CC/C=C(OC)\C(F)=C\CO, barrier 61.7 ± 2.1 kcal/mol, ΔE = -12.3 ± 0.8 kcal/mol
* C=C1[C@@H](F)[C@@]1(/C=C/C)OC.O, barrier 77.7 ± 0.8 kcal/mol, ΔE = 26.0 ± 0.8 kcal/mol  (loss of water)
* CC=C=C1[C@H](F)[C@@H]1CO.CO, barrier 88.9 ± 0.8 kcal/mol, ΔE = 37.1 ± 0.8 kcal/mol  (loss of methanol)
* C/C=C/[C@]1(OC)C[C@H]1F.C=O, barrier 93.4 ± 0.8 kcal/mol, ΔE = 21.0 ± 0.8 kcal/mol  (loss of formaldehyde)


# CC#C[SiH2]C.CP1CC=CC1
* C[SiH2]/C=C(\C)C1C=CP(C)C1, barrier 35.4 ± 0.8 kcal/mol, ΔE = -24.8 ± 0.8 kcal/mol  (addition)
* C=C=C([SiH2]C)C1CCP(C)C1, barrier 38.1 ± 0.8 kcal/mol, ΔE = -14.1 ± 0.8 kcal/mol  (addition)
* C[SiH]=C=C(C)C1CCP(C)C1, barrier 44.0 ± 0.8 kcal/mol, ΔE = 1.4 ± 0.8 kcal/mol  (addition)
* C[SiH2]C1=C(C)CP2CCC1C2, barrier 70.8 ± 0.8 kcal/mol, ΔE = -43.2 ± 0.8 kcal/mol
* CC#C[SiH2]CC1CCP(C)C1, barrier 89.1 ± 0.8 kcal/mol, ΔE = -18.3 ± 0.8 kcal/mol  (addition)


# CN1C(ON)=CCCC1N=S
* C/N=C(\ON)C1CCC=NS1, barrier 13.1 ± 2.1 kcal/mol, ΔE = -25.6 ± 2.1 kcal/mol  ([3,3] sigmatropic shift)
* CN1C(ON)=CCC/C1=N\S, barrier 50.9 ± 2.2 kcal/mol, ΔE = -26.4 ± 2.1 kcal/mol  ([1,3] hydrogen shift)